Isomers, calculated energies in kcal/mol (electronic energies, gas phase; best shapes found; from a machine-learned potential, ±0.7 kcal/mol)

C=NC(CC)N(C=O)CO  0.0
CCC1N=COCN1CO  3.8
C=NCOC(O)/N=C/CC  20.1
[C-]#[N+]C(CC)N(CO)CO  23.9

CC[C@@H]1CN=C(C)[C@@H]1N  0.0
CC[C@@H]1CN[C@H](C)C1=N  3.7
CC/C=C1\NCNC1C  10.6
C=NC(C)/C(N)=C/CC  18.4
C=N[C-](C)/C([NH3+])=C/CC  80.3

CCCC(C(C)=O)C(=S)OC  0.0
CCC/C(C(C)=O)=C(\S)OC  14.3
CCC/C(C(C)=O)=C(\[S-])[OH+]C  43.1

N#CC(=N)OC=C=O  0.0
C#CONC(=O)C#N  57.6
C#CO/N=C(/O)C#N  59.5

C[C@@H]1N[C@](C)(CN)[C@H](O)N1N  0.0
C=C(CN)NC(C)N(N)CO  19.6
[CH-]=C(CN)[NH2+]C(C)N(N)CO  86.9

CC[C@@H]1N[SiH2]N[C@@H](C)CS1  0.0
CCC(N[SiH3])SN=C(C)C  38.1
CCC(C/C(C)=[NH+]\[S-])N[SiH3]  43.5
C=C(C)NSC(CC)N[SiH3]  46.7